Lowest calculated barriers found (electronic energies, gas phase; reactants and products apart; from a machine-learned potential)

Reactions of C=CC.CCO

| product | barrier (kcal/mol) | reaction energy (kcal/mol) |
|---|---|---|
| CCOC(C)C | 50 ± 1 | -19 ± 1 |
| CCCOCC | 56 ± 1 | -17 ± 1 |
| CC(C)C(C)O | 87 ± 1 | -27 ± 1 |
| CC(C)CCO | 89 ± 1 | -24 ± 1 |

---

Reactions of C#CC(=C)C.C=COC

| product | barrier (kcal/mol) | reaction energy (kcal/mol) |
|---|---|---|
| COC1CC=C=C(C)C1 | 31 ± 1 | -14 ± 1 |
| COC1C=C=C(C)CC1 | 34 ± 1 | -16 ± 1 |
| C=C(C=C=C(C)C)OC | 55 ± 1 | -30 ± 1 |
| C=C=C(C)CC(=C)OC | 59 ± 1 | -26 ± 1 |

---

Reactions of C=C/C=C/c1ccc(C#N)cc1.C=CO

| product | barrier (kcal/mol) | reaction energy (kcal/mol) |
|---|---|---|
| C=C[C@H]1C=C2C=CC(C#N)=C[C@H]2[C@@H](O)C1 | 34 ± 1 | -6 ± 1 |
| N#Cc1ccc(C/C=C\CCC=O)cc1 | 46 ± 1 | -24 ± 1 |

---

Reactions of C=C(C)S(C)(=O)=O.c1cc[nH]c1

| product | barrier (kcal/mol) | reaction energy (kcal/mol) |
|---|---|---|
| C[C@]1(S(C)(=O)=O)C[C@@H]2C=C[C@H]1N2 | 17 ± 1 | -6 ± 1 |
| C=C(C)S(C)(=O)(O)n1cccc1 | 50 ± 1 | 48 ± 1 |

---

Reactions of C=C/C=C\S.S

| product | barrier (kcal/mol) | reaction energy (kcal/mol) |
|---|---|---|
| SC/C=C\CS | 40 ± 1 | -16 ± 1 |
| C/C=C\C(S)S | 41 ± 1 | -16 ± 1 |
| SC/C=C/CS | 52 ± 1 | -16 ± 1 |

---

Reactions of C=C/C=C/c1ccc(F)cc1.C=[N+](C)[O-]

| product | barrier (kcal/mol) | reaction energy (kcal/mol) |
|---|---|---|
| C=C[C@H]1ON(C)C[C@@H]1c1ccc(F)cc1 | 17 ± 1 | -25 ± 1 |
| C=C/C=C/C1=CC=C(F)[C@H]2ON(C)C[C@@H]12 | 24 ± 1 | 2 ± 1 |

---

Reactions of OCC1(C(O)O)CNC1

| product | barrier (kcal/mol) | reaction energy (kcal/mol) |
|---|---|---|
| O.O=CC1(CO)CNC1 | 46 ± 1 | 12 ± 1 |
| O=CO.OCC1CNC1 | 84 ± 1 | 6 ± 1 |

---

Reactions of CC(C)/C=C/C=C\C1CO1

| product | barrier (kcal/mol) | reaction energy (kcal/mol) |
|---|---|---|
| CC(C)/C=C/C/C=C\C=O | 50 ± 2 | -20 ± 1 |